NCCS(=O)(=O)Cl with 9 partners: lowest computed barriers found (electronic energies, gas phase; reactants and products apart; closed-shell steps only; from a machine-learned potential)

| partner | products | barrier (kJ/mol) | reaction energy (kJ/mol) |
|---|---|---|---|
| hydrazine | Cl.NCCS(=O)(=O)NN | 71 ± 3 | -33 ± 3 |
| dimethylborane | CB(C)Cl.NCC[SH](=O)=O | 83 ± 3 | -119 ± 3 |
| methylamine | CNS(=O)(=O)CCN.Cl | 100 ± 3 | -41 ± 3 |
| methanol | COS(=O)(O)(Cl)CCN | 170 ± 3 | 131 ± 3 |
| N,N-dimethylvinylamine | CC(NCCS(=O)(=O)Cl)N(C)C | 183 ± 4 | -65 ± 4 |
| 1,3-butadiene | C/C=C\CC(N)CS(=O)(=O)Cl | 183 ± 9 | -102 ± 3 |
| cyclopentadiene | NCCS(=O)(=O)[C@H]1CC=C[C@@H]1Cl | 197 ± 4 | -83 ± 4 |
| pyrrole | NCCS(=O)(O)(Cl)n1cccc1 | 263 ± 4 | 177 ± 4 |
| phosphine | NCCS(=O)(O)(P)Cl | 269 ± 2 | 169 ± 2 |